Isomers by computed energy, kcal/mol (gas phase, electronic energies; best shapes found; ±0.7 kcal/mol)

| isomer | energy |
|---|---|
| C=NCCC(=C)C(=O)CO | 0.0 |
| C=NCC/C=C/C(=O)CO | 0.4 |
| OC[C@@]1(O)C2=CCNC[C@H]21 | 32.4 |
| C=NCCC1=CC1(O)CO | 37.6 |